Computed reactant, transition state and product (gas phase, electronic energies; machine-learned potential, ±0.6 kcal/mol)

CON[C@H](NN)[C@H](O)S → CONC(C=S)NN.O (loss of water)

20
reactant, positions in Å
C -0.07 -2.27 -1.65
O 0.36 -0.92 -1.54
N -0.79 -0.09 -1.36
C -0.57 0.75 -0.21
N 0.66 1.52 -0.38
N 0.99 2.24 0.82
C -0.70 -0.04 1.11
O -1.02 0.82 2.16
S 0.85 -0.98 1.45
H -0.76 -2.38 -2.48
H 0.83 -2.86 -1.83
H -0.55 -2.60 -0.73
H -0.78 0.51 -2.18
H -1.40 1.46 -0.19
H 1.41 0.86 -0.60
H 1.39 3.12 0.55
H 1.68 1.72 1.36
H -1.51 -0.75 1.01
H -0.44 1.59 2.06
H 0.54 -1.15 2.74

20
transition state, 34.6 kcal/mol above the reactant
C -0.06 -2.19 -1.78
O 0.33 -0.83 -1.73
N -0.82 -0.03 -1.41
C -0.54 0.70 -0.19
N 0.71 1.43 -0.29
N 1.00 2.06 0.98
C -0.65 -0.24 1.01
O -0.80 0.62 2.26
S 0.79 -1.19 1.54
H -0.83 -2.34 -2.53
H 0.84 -2.74 -2.04
H -0.42 -2.53 -0.81
H -0.84 0.65 -2.16
H -1.36 1.42 -0.10
H 1.43 0.74 -0.48
H 1.34 2.99 0.78
H 1.75 1.54 1.43
H -1.56 -0.82 0.95
H -0.26 1.43 2.01
H 0.06 -0.10 2.65

20
product, 6.8 kcal/mol relative to the reactant
C -0.22 -2.00 -2.44
O 0.21 -0.71 -2.03
N -0.86 -0.10 -1.29
C -0.33 0.28 0.01
N 0.83 1.15 -0.12
N 1.20 1.68 1.16
C -0.12 -1.00 0.80
O -1.29 1.75 2.66
S 1.30 -1.56 1.32
H -1.11 -1.93 -3.06
H 0.61 -2.41 -3.01
H -0.42 -2.64 -1.58
H -1.02 0.77 -1.80
H -1.12 0.84 0.51
H 1.59 0.60 -0.51
H 1.66 2.56 0.98
H 1.86 1.06 1.61
H -1.04 -1.55 0.98
H -0.39 1.84 2.31
H -1.24 1.94 3.59

Bond lengths, start to saddle to product (Å; atoms in order): C7–O8 1.40, 1.52, 3.51; S9–H20 1.34, 1.71, 4.89; O8–H20 2.58, 1.19, 0.96


CC(=O)CCCl.C[S-] → C=CC(C)=O.CS.[Cl-] (loss of chloride)

18
reactant, positions in Å
C 2.21 0.17 0.08
Cl 3.55 -1.01 -0.20
C 0.93 -0.51 0.49
C 0.16 -1.12 -0.66
C -1.14 -1.75 -0.27
O 0.54 -1.04 -1.81
H 2.56 0.84 0.86
H 2.08 0.71 -0.85
H 1.11 -1.28 1.25
H 0.24 0.21 0.97
H -0.96 -2.57 0.43
H -1.66 -2.11 -1.15
H -1.73 -0.99 0.27
C -1.54 2.03 -0.06
S -1.71 1.40 1.65
H -0.94 1.36 -0.69
H -1.05 3.00 -0.08
H -2.51 2.13 -0.54

18
transition state, 10.0 kcal/mol above the reactant
C 1.97 0.10 0.20
Cl 3.51 -0.97 0.04
C 0.74 -0.64 0.47
C -0.00 -1.17 -0.63
C -1.18 -2.06 -0.27
O 0.18 -0.86 -1.82
H 2.25 0.79 0.99
H 1.92 0.60 -0.76
H 0.72 -1.23 1.39
H -0.20 0.44 1.02
H -0.89 -2.84 0.43
H -1.59 -2.51 -1.18
H -1.95 -1.45 0.21
C -1.06 2.31 -0.21
S -1.10 1.62 1.48
H -0.58 1.60 -0.88
H -0.51 3.25 -0.23
H -2.07 2.49 -0.57

18
product, -13.6 kcal/mol relative to the reactant
C 1.02 -0.67 -2.02
Cl 2.97 -0.69 1.15
C 0.22 -0.90 -0.98
C -1.26 -0.98 -1.14
C -2.02 -1.23 0.13
O -1.82 -0.84 -2.21
H 2.09 -0.60 -1.85
H 0.62 -0.55 -3.01
H 0.65 -1.01 0.01
H 1.31 0.25 2.18
H -1.74 -2.21 0.53
H -3.09 -1.21 -0.06
H -1.74 -0.50 0.89
C 0.62 2.21 1.10
S 0.27 1.08 2.47
H 0.56 1.68 0.15
H 1.62 2.63 1.21
H -0.12 3.01 1.12

Bond lengths, start to saddle to product (Å; atoms in order): C1–Cl2 1.81, 1.88, 3.72; C3–H10 1.11, 1.53, 3.53; H10–S15 2.38, 1.56, 1.37


CS[SiH](C)OCF → C=O.CS[SiH](C)F (loss of formaldehyde)

16
reactant, positions in Å
C 1.63 1.90 1.45
S 0.95 0.28 1.93
Si -0.42 0.04 0.35
C -1.38 -1.53 0.60
O 0.44 -0.00 -1.07
C 0.01 -0.65 -2.20
F -1.24 -0.17 -2.58
H 2.19 2.28 2.30
H 2.30 1.79 0.59
H 0.84 2.60 1.20
H -1.30 1.23 0.30
H -2.08 -1.67 -0.22
H -0.72 -2.39 0.64
H -1.95 -1.48 1.53
H 0.70 -0.44 -3.01
H -0.11 -1.72 -2.03

16
transition state, 38.8 kcal/mol above the reactant
C 1.38 2.00 1.35
S 0.78 0.33 1.72
Si -0.57 0.02 0.05
C -1.44 -1.53 0.58
O 1.01 -0.51 -1.02
C 0.53 -0.87 -2.11
F -1.12 -0.01 -1.65
H 1.85 2.38 2.25
H 2.11 1.98 0.54
H 0.55 2.65 1.08
H -1.23 1.34 0.16
H -2.33 -1.72 -0.02
H -0.77 -2.39 0.49
H -1.73 -1.46 1.63
H 0.78 -0.34 -3.03
H 0.02 -1.83 -2.22

16
product, -1.7 kcal/mol relative to the reactant
C 1.58 1.20 1.13
S 0.54 -0.21 1.66
Si -1.12 0.03 0.40
C -2.49 -1.05 1.00
O 2.45 0.30 -2.02
C 1.62 -0.40 -2.54
F -0.79 -0.40 -1.11
H 2.27 1.39 1.95
H 2.12 0.95 0.23
H 0.96 2.08 0.98
H -1.46 1.46 0.32
H -3.32 -1.03 0.30
H -2.14 -2.08 1.10
H -2.84 -0.72 1.98
H 0.89 0.00 -3.26
H 1.55 -1.47 -2.32

Bond lengths, start to saddle to product (Å; atoms in order): Si3–O5 1.66, 1.98, 4.32; C6–F7 1.38, 1.92, 2.81; Si3–F7 3.05, 1.79, 1.60